Isomers by computed energy, eV (gas phase, electronic energies; best shapes found; machine-learned potential, ±0.02 eV)

isomer,energy
C#CC1=CC(ON)=COC1,0.00
C#CC1(C=O)C=C(ON)C1,0.42
C#C[C@]12C=C(ON)[C@H]1OC2,1.35

isomer,energy
O=CNCOC=O,0.00
O=CNC(O)C=O,0.42
NC(C=O)OC=O,0.62
N=CC(O)OC=O,0.74
O=CO[C@H]1N[C@@H]1O,1.57

isomer,energy
C=C(C=N)CN,0.00
CC(=C=N)CN,0.37
C=C=C(N)CN,0.70
C/C(N)=C1/CN1,1.04
NCC1=C(N)C1,1.47
C=C([C]N)CN,1.54

isomer,energy
CC(O)=C=C([SiH3])CO,0.00
CC([SiH3])=C=C(O)CO,0.06
C=C=C(O)C(C)(O)[SiH3],0.25
CC(O)([SiH3])C#CCO,0.45
CC1([SiH3])O/C1=C/CO,0.47

isomer,energy
C=C1C(CN)CCN1CC,0.00
CCN1[C]CC(CN)CC1,1.38
C#CN(CC)CCCCN,1.73

isomer,energy
CSC1=C(C)[C@H](C)[C@H](C)C1,0.00
C=C1[C@H](C)[C@H](C)C[C@@H]1SC,0.26
C/C=C/C(SC)/C(C)=C/C,0.89